Computed reactions, easiest found (gas phase, electronic energies; reactants and products apart)

**C=C(N)C(/C=C/N)C(N)=O**

| product | reaction energy (kcal/mol) | barrier (kcal/mol) |
|---|---|---|
| C[C@]1(N)NC(=O)[C@H]1/C=C/N | 4.5 ± 0.7 | 38.3 ± 0.7 |
| C=C=N.N/C=C/C=C(/N)O | 51.2 ± 0.7 | 61.5 ± 0.7 |
| C=C(N)/C=C/CN.N=C=O | 19.6 ± 0.7 | 65.2 ± 0.7 |
| C=C(N)/C(=C/CN)C(N)=O | 3.3 ± 0.7 | 74.4 ± 0.7 |


**C=C[C@H]1CN2C(=O)[C@H]12**

| product | reaction energy (kcal/mol) | barrier (kcal/mol) |
|---|---|---|
| C=CC1C=NC1.[C-]#[O+] | -19.0 ± 0.6 | 31.1 ± 0.6 |
| C=C/C=C/C(=O)N=C | -39.3 ± 0.6 | 42.0 ± 2.1 |
| C=C[C@H]1C=N[C@@H]1[C]O | 29.4 ± 0.6 | 84.4 ± 2.1 |
| C=CC1=CN([C]O)C1 | 5.2 ± 0.6 | 92.7 ± 2.1 |


**C=C=O.C=[N+](C)[O-]**

| product | reaction energy (kcal/mol) | barrier (kcal/mol) |
|---|---|---|
| C=C1OCN(C)O1 | -20.8 ± 0.5 | 6.9 ± 0.5 |
| C=C([O-])C[N+](C)=O | 12.8 ± 2.1 | 18.1 ± 0.5 |